Loss of hydrogen fluoride, calculated (gas phase, electronic energies; products apart; closed-shell steps only; from a machine-learned potential)

(reaction energy, barrier; kcal/mol)
CCC/C=C(\Cl)C(C)(O)F>>C=C(O)/C(Cl)=C/CCC.F  18 ± 1  57 ± 1
C[C@H]1N=C[C@H](F)CO1>>CC1N=CC=CO1.F  5 ± 1  65 ± 1
CCN(C)C(F)(CN)CF>>CCN(C)/C(=C\N)CF.F  10 ± 1  39 ± 1
CC[C@]1(F)C[C@H]1ON>>C/C=C1/CC1ON.F  23 ± 1  73 ± 1
CC(C)(F)O/C(=C/N)CCl>>C=C(C)O/C(=C/N)CCl.F  21 ± 1  49 ± 1
CC(=O)[C@H](C)[C@@](C)(O)F>>CC(=O)C(C)C(C)=O.F  10 ± 1  41 ± 1
C=CC(F)OC=N>>C=C=COC=N.F  32 ± 1  73 ± 1
CCCCC(C)(F)Cl>>C=C(Cl)CCCC.F  18 ± 1  64 ± 1
C=C(F)C1(CO)[OH+][BH2-]C1=N>>C=CC1(CO)OBC1=N.F  -23 ± 1  69 ± 1
CC(C)O[C@](C)(N)[C@H](N)F>>CC(C)OC(C)(N)C=N.F  18 ± 1  44 ± 1
CC(CF)NN(C)C>>C=C(C)NN(C)C.F  8 ± 1  64 ± 1
C[C@]12OCNC[C@@]1(Cl)N2F>>C=C1OCNCN=C1Cl.F  -37 ± 1  48 ± 1
CC[C@]1(F)SC[C@]1(C)Br>>C/C=C1\SCC1(C)Br.F  14 ± 1  55 ± 1
CC[C@](F)(NC)[C@@H](C)F>>CC/C(=N\C)C(C)F.F  15 ± 1  39 ± 1
C/C=C\OF>>C=CC=O.F  -73 ± 1  15 ± 2
CC(N)(F)C(=O)O>>CC(=N)C(=O)O.F  13 ± 1  47 ± 1